Calculated reaction path (gas phase, electronic energies; from a machine-learned potential, ±0.7 kcal/mol)

C[C@@H]1NC/C(=C\Cl)[C@@]1(F)Cl → CC1=C(F)/C(=C/Cl)CN1.Cl (loss of hydrogen chloride)

Start (Å)
C -0.877 1.740 -0.534
C -0.518 0.944 0.710
N 0.929 0.934 0.932
C 1.480 -0.127 0.065
C 0.330 -1.055 -0.236
C 0.281 -2.076 -1.080
Cl 1.668 -2.570 -1.972
C -0.859 -0.542 0.519
F -2.042 -0.768 -0.112
Cl -0.951 -1.348 2.120
H -0.534 2.762 -0.406
H -1.951 1.736 -0.702
H -0.394 1.323 -1.418
H -1.027 1.349 1.582
H 1.099 0.680 1.896
H 1.868 0.298 -0.861
H 2.304 -0.637 0.560
H -0.608 -2.657 -1.265

Saddle point (Å), 51.4 kcal/mol above the start
C -1.313 2.069 -0.025
C -0.455 0.879 0.339
N 0.988 1.031 0.160
C 1.577 -0.319 -0.005
C 0.431 -1.145 -0.508
C 0.413 -2.310 -1.181
Cl 1.837 -3.128 -1.595
C -0.741 -0.403 -0.227
F -1.931 -0.799 -0.515
Cl -0.561 -1.139 2.518
H -1.067 2.903 0.628
H -2.367 1.832 0.107
H -1.128 2.369 -1.055
H -0.672 0.510 1.422
H 1.379 1.470 0.983
H 2.407 -0.298 -0.710
H 1.907 -0.746 0.945
H -0.505 -2.790 -1.484

Product (Å), 7.1 kcal/mol from the start
C -1.316 2.098 0.139
C -0.447 0.928 -0.131
N 0.946 1.036 -0.044
C 1.525 -0.311 -0.238
C 0.360 -1.159 -0.685
C 0.390 -2.407 -1.158
Cl 1.877 -3.270 -1.286
C -0.796 -0.314 -0.522
F -2.033 -0.711 -0.843
Cl -0.149 -0.319 3.059
H -1.147 2.475 1.150
H -2.363 1.824 0.041
H -1.091 2.902 -0.558
H -0.597 -0.351 1.853
H 1.262 1.500 0.796
H 2.316 -0.291 -0.985
H 1.942 -0.696 0.695
H -0.483 -2.947 -1.484

Changing bonds at start, saddle and product (Å; atoms numbered as listed): C2-H14 1.09, 1.17, 2.36; C8-Cl10 1.80, 2.85, 3.64; Cl10-H14 2.75, 1.98, 1.29